Retro-[3+2] cycloaddition: 6 computed examples (electronic energies, gas phase; closed-shell steps only; ±0.6 kcal/mol)

barrier in kcal/mol
- CNC1(C)CSCO1 → C/[NH+]=C(\C)C[S-].C=O: 31.7
- CC[C@]1(C)SNO[C@@H]1C → C/C=C(/C)CC.[O-][NH+]=S: 38.0
- N/N=C1\OCNC1N → C=N.N/N=C(\[O-])C=[NH2+]: 40.5
- CNC1CNCO1 → C=[NH+][CH2-].CNC=O: 48.5
- CC1(C)ONC(=N)O1 → CC(C)=O.[NH+]#CN[O-]: 53.3
- C=C1OCO/C1=C(\N)F → C=C=C([O-])C(=[NH2+])F.C=O: 56.6